Calculated reactions (gas phase, electronic energies; relative to separate molecules; products in contact; machine-learned potential, ±0.04 eV)

C=C1CC[C:3]1=[O:4].N#CC1C([SH:2])=[CH:1]1 → C=C1CC[C@@:3]1([C@@H:1]1C(=[S:2])[C@H]1C#N)[OH:4] (addition): broken S2–H5; formed C1–C3, H5–O4; barrier 0.84 eV   ΔE = -1.07 eV

N#CC1C([SH:2])=[CH:1]1.O=C1CC[C:4]1=[CH2:3] → N#C[C@@H]1C(=[S:2])[C@@H:1]1[CH2:3][C@@H:4]1CCC1=O (addition): broken S2–H5; formed C1–C3, H5–C4; barrier 0.85 eV   ΔE = -1.71 eV

C1CC(=[O:4])C1=[CH2:3].N#CC1[CH:1]=[C:2]1S → N#C[C@@H]1[C@H:1]2[C@:2]1(S)[CH2:3]C1=C(CC1)[O:4]2 ([4+2] cycloaddition): formed C1–O4, C2–C3; barrier 1.02 eV   ΔE = -1.76 eV

C1CC(=[O:4])C1=[CH2:3].N#CC1[CH:1]=[C:2]1S → N#C[C@@H]1[C@@H:1]2[C@@:2]1(S)[CH2:3]C1=C(CC1)[O:4]2 ([4+2] cycloaddition): formed C1–O4, C2–C3; barrier 1.02 eV   ΔE = -1.76 eV

C1CC(=[O:4])C1=[CH2:3].SC1=CC1[C:2]#[N:1] → SC1=CC1[C:2]1=[N:1][CH2:3]C2=C(CC2)[O:4]1 ([4+2] cycloaddition): formed N1–C3, C2–O4; barrier 1.37 eV   ΔE = -0.20 eV

---

COC(=O)C/[N:1]=C(\[O-])[OH:2] → COC(=O)C[NH:1]C(=O)[O-:2] ([1,3] hydrogen shift): broken O2–H3; formed N1–H3; barrier 1.18 eV   ΔE = -0.48 eV

C[O:3][C:2](=O)[CH2:1]/N=C(\[O-])O → C[OH:3].O=[C:2]=[CH:1]/N=C(\[O-])O (loss of methanol): broken C1–H4, C2–O3; formed O3–H4; barrier 3.06 eV   ΔE = 1.07 eV